Calculated reaction energies (gas phase, no zero-point energy; products apart; machine-learned potential, ±0.8 kcal/mol)

reaction, reaction energy (kcal/mol)
CC(=N)[S+](B/C([S-])=C/N)CO >> C=O.CC1(N)SB/C(=C/N)S1  -32.7
CC(=N)[S+](B/C([S-])=C/N)CO >> CC(=N)SB/C(=C/N)SCO  -38.9